O=CCF with 6 partners: lowest computed barriers found (electronic energies, gas phase; reactants and products apart; machine-learned potential, ±0.4 kcal/mol)

| partner | products | barrier (kcal/mol) | reaction energy (kcal/mol) |
|---|---|---|---|
| trimethylamine | OCCF.[CH]N(C)C | 45.4 | +36.5 |
| phosphine | FCC1O[PH3]1 | 28.5 | +20.7 |
| hydroxylamine | ONC(O)CF | 24.5 | -18.0 |
| phosphaethene | CPO/C=C/F | 24.3 | -25.0 |
| formic acid | O=COC(O)CF | 9.7 | -14.5 |
| methanol | COC(O)CF | 28.6 | -17.1 |